Lowest calculated barriers found (gas phase, no zero-point energy; products apart; ±0.6 kcal/mol)

Reactant: CCSC(=O)OC(C)Cl
Product: C=COC(=O)SCC.Cl
Barrier: 51.9 kcal/mol
Reaction energy: +21.2 kcal/mol

Reactant: CCSC(=O)OC(C)Cl
Product: C=CCl.CCSC(=O)O
Barrier: 55.6 kcal/mol
Reaction energy: +19.2 kcal/mol

Reactant: CCSC(=O)OC(C)Cl
Product: C=C.CC(Cl)OC(O)=S
Barrier: 57.2 kcal/mol
Reaction energy: +35.2 kcal/mol

Reactant: CCSC(=O)OC(C)Cl
Product: C=C.CC(Cl)OC(=O)S
Barrier: 76.5 kcal/mol
Reaction energy: +28.2 kcal/mol

Reactant: CCSC(=O)OC(C)Cl
Product: CC(Cl)O[C]O.CC=S
Barrier: 79.0 kcal/mol
Reaction energy: +72.0 kcal/mol

Reactant: CCSC(=O)OC(C)Cl
Product: CCSC(C)=O.O=CCl
Barrier: 99.6 kcal/mol
Reaction energy: +15.6 kcal/mol


Reactant: CP[C@@H](Br)[C@@H](F)CCl
Product: C[PH](Br)=CC(F)CCl
Barrier: 46.3 kcal/mol
Reaction energy: +7.0 kcal/mol

Reactant: CP[C@@H](Br)[C@@H](F)CCl
Product: Br.CP/C=C(\F)CCl
Barrier: 54.2 kcal/mol
Reaction energy: +18.8 kcal/mol

Reactant: CP[C@@H](Br)[C@@H](F)CCl
Product: CP/C(Br)=C/CCl.F
Barrier: 62.7 kcal/mol
Reaction energy: +12.6 kcal/mol

Reactant: CP[C@@H](Br)[C@@H](F)CCl
Product: CPC(Br)/C=C/Cl.F
Barrier: 64.4 kcal/mol
Reaction energy: +13.5 kcal/mol

Reactant: CP[C@@H](Br)[C@@H](F)CCl
Product: C=C(F)C(Br)PC.Cl
Barrier: 67.5 kcal/mol
Reaction energy: +17.2 kcal/mol


Reactant: C=NC(C)CC(C)(C)OCS
Product: C=NC(C)CC(C)(C)O.C=S
Barrier: 37.2 kcal/mol
Reaction energy: +13.5 kcal/mol

Reactant: C=NC(C)CC(C)(C)OCS
Product: C=NC(C)C=C(C)C.OCS
Barrier: 64.6 kcal/mol
Reaction energy: +14.6 kcal/mol